Lowest calculated barriers found (gas phase, no zero-point energy; relative to separate molecules; products apart, ions in contact; closed-shell steps only; machine-learned potential)

C=NC(N)/C(Cl)=C(/S)CC

| product | barrier (kJ/mol) | reaction energy (kJ/mol) | kind |
|---|---|---|---|
| C=N.CCC(=S)/C(Cl)=C\N | 231 ± 3 | 23 ± 3 |  |
| C=NC(N)C(=C=S)CC.Cl | 275 ± 3 | 76 ± 3 | loss of hydrogen chloride |

* * *

COCO/C(C)=[NH+]\CCl

| product | barrier (kJ/mol) | reaction energy (kJ/mol) | kind |
|---|---|---|---|
| C=N/C(C)=[O+]/COC.Cl | 237 ± 3 | 121 ± 3 | loss of hydrogen chloride |
| C=[N+]=C(C)OCOC.Cl | 237 ± 3 | 121 ± 3 | loss of hydrogen chloride |
| C/C=[NH+]/CCl.C=O.C=O | 248 ± 3 | 113 ± 3 |  |
| C=O.CO/C(C)=[NH+]\CCl | 295 ± 3 | 29 ± 3 | loss of formaldehyde |

* * *

C1=NC2CN2N1.C=C1PCC1=S

| product | barrier (kJ/mol) | reaction energy (kJ/mol) | kind |
|---|---|---|---|
| C1=NC2C[N+]2=N1.CC1=C([S-])CP1 | 176 ± 9 | 93 ± 9 | hydrogen transfer between molecules |
| S=C1CP[C@@H]1C[C@H]1N=C2CN2N1 | 235 ± 4 | 42 ± 4 | addition |
| S=C1CP[C@@H]1CN1C=N[C@H]2CN21 | 266 ± 4 | -97 ± 4 | addition |

* * *

C/C=C(/CCCl)C(C)=O

| product | barrier (kJ/mol) | reaction energy (kJ/mol) | kind |
|---|---|---|---|
| C=C/C(CCCl)=C(/C)O | 138 ± 3 | 35 ± 3 | [1,5] hydrogen shift |
| CC1=C(CCCl)CCO1 | 297 ± 3 | 3 ± 3 |  |
| CC[C@@]1(C(C)=O)C[C@H]1Cl | 299 ± 9 | 24 ± 3 |  |